Computed reactions, easiest found (electronic energies, gas phase; relative to separate molecules; products apart, ions in contact; closed-shell steps only)

reactant: C=C=C(N)C(C)Br
product: Br.C#C/C(N)=C\C
barrier: 1.90 ± 0.02 eV
reaction energy: 0.88 ± 0.02 eV

reactant: C=C=C(N)C(C)Br
product: C=C(Br)/C(N)=C\C
barrier: 1.91 ± 0.09 eV
reaction energy: -0.45 ± 0.02 eV

reactant: C=C=C(N)C(C)Br
product: Br.C=C=C(N)C=C
barrier: 1.98 ± 0.02 eV
reaction energy: 0.92 ± 0.02 eV

reactant: C=C=C(N)C(C)Br
product: C=CC(=N)C(C)Br
barrier: 2.40 ± 0.02 eV
reaction energy: -0.66 ± 0.02 eV

reactant: C=C=C(N)C(C)Br
product: C=CBr.CC#CN
barrier: 2.73 ± 0.02 eV
reaction energy: 1.41 ± 0.02 eV

reactant: C=C=C(N)C(C)Br
product: C=C/C(N)=C(/C)Br
barrier: 2.79 ± 0.02 eV
reaction energy: -0.55 ± 0.02 eV

reactant: C=C=C(N)C(C)Br
product: C=C=C(N)CCBr
barrier: 2.98 ± 0.02 eV
reaction energy: 0.13 ± 0.02 eV

* * *

reactant: CNC(N)/C(F)=C/OC
product: CN.CO/C=C(\F)C=N
barrier: 2.24 ± 0.03 eV
reaction energy: 0.57 ± 0.03 eV

reactant: CNC(N)/C(F)=C/OC
product: CNC=N.CO/C=C\F
barrier: 3.03 ± 0.03 eV
reaction energy: 0.47 ± 0.03 eV

* * *

reactant: NCO/N=C(/N)SCl
product: C=N.N[C-]1NO[S+]1Cl
barrier: 1.67 ± 0.03 eV
reaction energy: 1.42 ± 0.02 eV

reactant: NCO/N=C(/N)SCl
product: NC1=[NH+]OCNS1.[Cl-]
barrier: 1.86 ± 0.03 eV
reaction energy: 0.98 ± 0.02 eV

reactant: NCO/N=C(/N)SCl
product: N=C(NOCN)SCl
barrier: 2.22 ± 0.02 eV
reaction energy: 0.38 ± 0.02 eV

reactant: NCO/N=C(/N)SCl
product: N=C=NOCN.SCl
barrier: 2.78 ± 0.02 eV
reaction energy: 1.63 ± 0.02 eV

* * *

reactant: CC#C/C=C\C=N\CO
product: CC1=C=CC=CN1CO
barrier: 1.17 ± 0.03 eV
reaction energy: 0.17 ± 0.03 eV

reactant: CC#C/C=C\C=N\CO
product: C=O.CC#C/C=C\C=N
barrier: 1.99 ± 0.03 eV
reaction energy: 0.78 ± 0.03 eV

reactant: CC#C/C=C\C=N\CO
product: CC=C=CC=C=NCO
barrier: 2.38 ± 0.03 eV
reaction energy: 0.55 ± 0.03 eV

* * *

reactant: CC#CC(=N)C(F)CO
product: C/C=C1/OCC(F)C1=N
barrier: 2.86 ± 0.03 eV
reaction energy: -0.84 ± 0.03 eV

reactant: CC#CC(=N)C(F)CO
product: CC#C/C(N)=C(\F)CO
barrier: 2.88 ± 0.03 eV
reaction energy: 0.25 ± 0.03 eV

reactant: CC#CC(=N)C(F)CO
product: CC1=C=C(N)C(F)CO1
barrier: 3.20 ± 0.03 eV
reaction energy: 0.37 ± 0.03 eV

reactant: CC#CC(=N)C(F)CO
product: CC1=CC(=N)C(F)CO1
barrier: 3.47 ± 0.03 eV
reaction energy: -1.33 ± 0.03 eV

reactant: CC#CC(=N)C(F)CO
product: C=O.CC#CC(=N)CF
barrier: 4.42 ± 0.03 eV
reaction energy: 1.00 ± 0.03 eV

* * *

reactant: CC(O)=C(N)N.O=C=C=C=CCl
product: CC(O)(C(N)=[NH2+])/C(C#C[O-])=C\Cl
barrier: 0.12 ± 0.04 eV
reaction energy: -1.34 ± 0.04 eV

reactant: CC(O)=C(N)N.O=C=C=C=CCl
product: C[C@](O)(C(=N)N)[C@@H](Cl)C=C=C=O
barrier: 1.03 ± 0.04 eV
reaction energy: -2.02 ± 0.04 eV

* * *

reactant: CO[C@@H]([C@@H](C)N)[C@H](C)P
product: C/C=C/C(C)N.COP
barrier: 2.64 ± 0.03 eV
reaction energy: 0.40 ± 0.03 eV

reactant: CO[C@@H]([C@@H](C)N)[C@H](C)P
product: C=C[C@@H](OC)[C@@H](C)N.P
barrier: 3.07 ± 0.03 eV
reaction energy: 1.03 ± 0.03 eV

reactant: CO[C@@H]([C@@H](C)N)[C@H](C)P
product: CC[C@H](OC)[C@H](C)PN
barrier: 4.40 ± 0.03 eV
reaction energy: -0.52 ± 0.03 eV

reactant: CO[C@@H]([C@@H](C)N)[C@H](C)P
product: CC=N.COCC(C)P
barrier: 4.54 ± 0.03 eV
reaction energy: 0.80 ± 0.03 eV

* * *

reactant: CS[C@]1(C(C)=O)O[C@]1(S)CCl
product: CS/C(OC(=S)CCl)=C(\C)O
barrier: 0.93 ± 0.04 eV
reaction energy: -0.34 ± 0.03 eV

reactant: CS[C@]1(C(C)=O)O[C@]1(S)CCl
product: CSC(O)(C(C)=O)C(=S)CCl
barrier: 1.83 ± 0.03 eV
reaction energy: -0.69 ± 0.03 eV

reactant: CS[C@]1(C(C)=O)O[C@]1(S)CCl
product: CSC(O)(C(C)=O)/C(S)=C\Cl
barrier: 2.76 ± 0.03 eV
reaction energy: -0.50 ± 0.03 eV

reactant: CS[C@]1(C(C)=O)O[C@]1(S)CCl
product: C=C(O)[C@@]1(SC)O[C@]1(S)CCl
barrier: 3.08 ± 0.03 eV
reaction energy: 0.50 ± 0.03 eV